Computed barriers for different R in [R]C1CO1 with hydrazine (electronic energies, gas phase; relative to separate molecules; closed-shell steps only; lowest routes found; from a machine-learned potential, ±0.6 kcal/mol)

R = phenyl: NN.c1ccc(C2CO2)cc1 → NNC(CO)c1ccccc1

| R | barrier relative to R = H (kcal/mol) | reaction energy (kcal/mol) |
|---|---|---|
| ethyl | -0.5 | -32.3 |
| phenyl | -6.7 | -31.9 |
| methoxymethyl | -5.6 | -35.3 |
| propargyl | 0.3 | -33.3 |
| acetamido | -15.6 | -38.1 |
| methoxy | -13.0 | -33.3 |
| H | 0.0 | -35.2 |
(R = H: 49.9 kcal/mol)